Loss of methane: 12 computed examples (gas phase, electronic energies; products apart; closed-shell steps only; from a machine-learned potential)

barrier, reaction energy in kcal/mol
C[C@@H]1C[C@](C)(O)CO1>>C.CC1CC(=O)CO1  89 ± 1  10 ± 1
C[C@@H](N)[C@@](C)(O)CCS>>C.CC(O)(C=N)CCS  87 ± 2  14 ± 1
COC1(C)CCC=N1>>C.COC1=NC=CC1  72 ± 1  11 ± 1
CO/C(C)=N\C(N)Cl>>C.CC(=O)/N=C(/N)Cl  68 ± 1  -11 ± 1
C/C(O)=C(/C)OP>>C.CC(=C=O)OP  94 ± 1  25 ± 1
CCNCC(C)(C)C=S>>C.C=NCC(C)(C)C=S  86 ± 2  16 ± 1
CC/C(C)=C1\NOC1N>>C.C=C(C)C1=NOC1N  73 ± 1  5 ± 1
C[C@@H](CN)[C@@H](C)C1=C(N)CO1>>C.CC(/C=C1/OCC1=N)CN  77 ± 1  7 ± 1
C[SiH2]/C(SC)=C(/N)O>>C.C[SiH2]C(=S)C(=N)O  64 ± 1  18 ± 1
C[Si](C)(N)S>>C.C[Si](N)=S  50 ± 1  16 ± 1
CC(C)CC(C)(C)NN>>C.C/C(CC(C)C)=N\N  98 ± 1  4 ± 1
CS/C(C)=C(\C)CO>>C.C=C(CO)C(C)=S  70 ± 1  12 ± 1